Computed reactions, easiest found (electronic energies, gas phase; products apart; from a machine-learned potential, ±0.6 kcal/mol)

**CONCOC#CCl**
* C=NOC.O=C=CCl, activation energy 16 kcal/mol   ΔE = -24 kcal/mol
* CO.N=COC#CCl, activation energy 64 kcal/mol   ΔE = -24 kcal/mol